Computed reactions and barriers (gas phase, electronic energies; reactants and products apart; closed-shell steps only)

BCN/[CH:3]=C/[OH:4].C=C1CC1[N:1]=[S:2] → BCN[C@@H:3](C=[O:4])[S:2][NH:1][C@@H]1CC1=C (addition): broken O4–H5; formed N1–H5, S2–C3; activation energy -10.8 ± 0.8 kcal/mol; reaction energy -40.7 ± 0.8 kcal/mol

BCN/[CH:3]=C/[OH:4].S=NC1C[C:2]1=[CH2:1] → BCN[C@H:3](C=[O:4])[CH2:1][C@H:2]1C[C@H]1N=S (addition): broken O4–H5; formed C1–C3, C2–H5; activation energy 19.2 ± 2.2 kcal/mol; reaction energy -46.4 ± 2.2 kcal/mol

BCN/C=C/[OH:3].C=C1CC1[N:1]=[S:2] → BCN/C=C/[O:3][S:2][NH:1]C1CC1=C (addition): broken O3–H4; formed N1–H4, S2–O3; activation energy 33.4 ± 0.9 kcal/mol; reaction energy -24.5 ± 0.8 kcal/mol

BC[NH:3]/C=C/O.S=NC1C[C:2]1=[CH2:1] → BC[N:3](/C=C/O)[C@:2]1([CH3:1])C[C@H]1N=S (addition): broken N3–H4; formed C1–H4, C2–N3; activation energy 41.6 ± 2.2 kcal/mol; reaction energy -36.9 ± 2.2 kcal/mol

C[CH:3](C(S)=[C:4](C)C)[NH:2][CH3:1] → C/[CH:3]=C(\S)[CH:4](C)C.[CH2:1]=[NH:2] (fragmentation): broken C1–H5, N2–C3; formed C4–H5; activation energy 57.7 ± 0.6 kcal/mol; reaction energy 19.3 ± 0.6 kcal/mol

CN[CH:1](C)[C:2]([SH:3])=[C:4](C)C → CN[CH:1](C)[C:4](C)(C)[CH:2]=[S:3] (rearrangement): broken C1–C2, S3–H5; formed C1–C4, C2–H5; activation energy 58.8 ± 2.1 kcal/mol; reaction energy 4.5 ± 0.6 kcal/mol

CC(C)=[C:3]([CH:2](C)[NH:1]C)[SH:4] → C/[N:1]=[CH:2]/C.CC(C)=[C-:3][SH2+:4] (fragmentation): broken N1–H5, C2–C3; formed S4–H5; activation energy 86.2 ± 0.6 kcal/mol; reaction energy 90.4 ± 0.6 kcal/mol